Hydrogen shift, calculated (gas phase, electronic energies; closed-shell steps only)

(barrier, reaction energy; kJ/mol)
- S=C1CCNCNC1 → [S-]C1=CNC[NH2+]CC1: 168 ± 2, 141 ± 2
- CC1(N[SiH2]F)NNPC1(C)C → CC1(N[SiH2]F)[NH2+]N[P-]C1(C)C: 220 ± 3, 176 ± 3
- SC1=COC2=[O+][BH2-]C2S1 → SC1=CO[C@@H]2OB[C@@H]2S1: 233 ± 3, -67 ± 3
- [O-]C1=COC[NH+]=C1 → [O-]C1=C[OH+]CN=C1: 253 ± 2, 140 ± 2
- [O-]C1=COC[NH+]=C1 → O=C1C=NCOC1: 262 ± 9, -120 ± 2
- CC1=CCCN1CN → CC1=[N+](CN)[CH-]CC1: 264 ± 2, 135 ± 2
- C1ON2CCN2CS1 → [CH-]1SCO[NH+]2CCN12: 297 ± 2, 287 ± 2
- CC1CNCC(=C=O)O1 → C[C-]1C[NH2+]CC(=C=O)O1: 320 ± 3, 304 ± 3
- C[C@@H](CC#N)[C@H]1C[C@@H](N)N1 → C[C@@H](CC#N)[C@H]1[CH-][C@@H](N)[NH2+]1: 322 ± 3, 253 ± 3
- C1C[SiH2]N[SiH2]1 → [CH-]1C[SiH2][NH2+][SiH2]1: 324 ± 2, 251 ± 1
- CC1=C(C)OCCN1 → CC1=C(C)O[CH-]C[NH2+]1: 328 ± 2, 291 ± 2
- C[C@@H]1OC[C@H]1N → CC1[OH+]C[C-]1N: 366 ± 2, 358 ± 2